Isomers, calculated energies in kcal/mol (gas phase, no zero-point energy; best shapes found; ±0.7 kcal/mol)

O=C1OC=COC1C(O)=S < O=C(S)C1=C(O)OC=CO1 < OC(=S)C1=C(O)OC=CO1 < O=C=C(O/C=C\O)C(O)=S
0.0, 4.8, 6.9, 26.6